Computed reactions, easiest found (gas phase, no zero-point energy; products apart; machine-learned potential, ±0.7 kcal/mol)

{"reactant": "NCC(=O)/C=C/C(O)CO", "reactions_kcal_mol": [{"product": "NC/C(O)=C/[C@H]1O[C@H]1CO", "reaction_energy": 18.5, "barrier": 53.2}, {"product": "C=N.O=C=CCC(O)CO", "reaction_energy": 29.5, "barrier": 67.1}, {"product": "NC/C(O)=C/C=C(/O)CO", "reaction_energy": 2.5, "barrier": 67.2, "type": "[1,5] hydrogen shift"}, {"product": "NCC(=O)C[C@H]1O[C@H]1CO", "reaction_energy": 13.6, "barrier": 68.9}, {"product": "C=C(O)/C=C/C(=O)CN.O", "reaction_energy": 4.7, "barrier": 72.1, "type": "loss of water"}]}